Computed reactions and their energies (gas phase, no zero-point energy; products apart; closed-shell steps only; ±4 kJ/mol)

# CP(C)[C@@H]1C(=O)NC(=O)[C@@H]1N

| product | reaction energy (kJ/mol) |
|---|---|
| CP(C)[C@@H]1C(O)=NC(=O)[C@@H]1N | 68 |
| CP(C)[C@@H]1C(=O)N=C(O)[C@@H]1N | 71 |
| C[PH](C)=CC(=O)NC(=O)C=N | 156 |
| CP(C)C1=C(O)NC(=O)C1N | 84 |
| CP(C)C(C(N)=O)C(N)=C=O | 160 |
| CP(C)[C@H]1[C@H]2N[C@]1(O)NC2=O | 193 |

# CN(C)[C@@H]1C(=O)NC(=O)[C@@H]1S(C)(=O)=O

| product | reaction energy (kJ/mol) |
|---|---|
| C=S(=O)(O)C1C(=O)NC(=O)C1N(C)C | 178 |
| C=S1(=O)OC2(O)NC(=O)C(N(C)C)C21 | 259 |

# CC(C)(C)[C@@H]1C(=O)NC(=O)[C@@H]1Cl

| product | reaction energy (kJ/mol) |
|---|---|
| CC(C)(C)[C@@H]1C(O)=NC(=O)[C@@H]1Cl | 72 |
| CC(C)(C)CC(Cl)C(=O)N=C=O | 67 |

# O=C1NC(=O)[C@@H](c2ccccc2)[C@H]1[C@@H]1CO1

| product | reaction energy (kJ/mol) |
|---|---|
| O=C=NC(=O)[C@@H](Cc1ccccc1)[C@@H]1CO1 | 76 |

# C=C(C)[C@@H]1C(=O)NC(=O)[C@H]1Oc1ccccc1

| product | reaction energy (kJ/mol) |
|---|---|
| C=C(C)C(COc1ccccc1)C(=O)N=C=O | 72 |

# N[C@@H]1C(=O)NC(=O)[C@H]1CCl

| product | reaction energy (kJ/mol) |
|---|---|
| C=C1C(=O)NC(=O)C1N.Cl | 73 |
| N[C@@H]1C(=O)N=C(O)[C@H]1CCl | 71 |
| N[C@@H]1C(O)=NC(=O)[C@H]1CCl | 70 |
| O=C1N[C@@]2(O)N[C@H]2[C@@H]1CCl | 149 |
| NC1C(=O)NC(O)=C1CCl | 97 |
| NC(=O)C(N)C(=C=O)CCl | 123 |
| NCC(CCl)C(=O)N=C=O | 83 |
| NC(CCCl)C(=O)N=C=O | 78 |

# O=C1NC(=O)[C@@H](B(O)O)[C@@H]1[C@H]1CO1

| product | reaction energy (kJ/mol) |
|---|---|
| O=C1N[C@@]2(O)OB(O)[C@H]2[C@@H]1[C@H]1CO1 | 139 |
| O=C1N=C(O)[C@@H]([C@H]2CO2)[C@@H]1B(O)O | 71 |
| O=C1NC(=O)C(B(O)O)/C1=C\CO | -59 |
| CC(=O)[C@@H]1C(=O)NC(=O)[C@H]1B(O)O | -123 |
| O=CC[C@@H]1C(=O)NC(=O)[C@H]1B(O)O | -87 |

# NC(=O)[C@@H]1C(=O)NC(=O)[C@H]1N

| product | reaction energy (kJ/mol) |
|---|---|
| N=C(O)[C@@H]1C(=O)NC(=O)[C@H]1N | 71 |
| NC(=O)[C@@H]1C(O)=NC(=O)[C@H]1N | 83 |
| N=C=O.NC1CC(=O)NC1=O | 83 |
| NC(=O)C(C(N)=O)C(N)=C=O | 146 |
| NC(=O)CC(N)C(=O)N=C=O | 87 |
| NCC(C(N)=O)C(=O)N=C=O | 91 |

# O=C1NC(=O)[C@@H](CCO)[C@H]1[C@@H]1CO1

| product | reaction energy (kJ/mol) |
|---|---|
| NC(=O)[C@H]([C@@H]1CO1)[C@@H]1CCOC1=O | -14 |
| CC(=O)[C@H]1C(=O)NC(=O)[C@H]1CCO | -112 |
| O=CC[C@H]1C(=O)NC(=O)[C@H]1CCO | -91 |
| C=C[C@@H]1C(=O)NC(=O)[C@@H]1[C@@H]1CO1.O | 73 |
| NC(=O)[C@@H](CCO)C(=C=O)[C@@H]1CO1 | 139 |
| CO/C=C1\C(=O)NC(=O)C1CCO | -23 |
| O=C=NC(=O)[C@@H](CCCO)[C@@H]1CO1 | 89 |

# C#CC[C@@H]1C(=O)NC(=O)[C@H]1CN

| product | reaction energy (kJ/mol) |
|---|---|
| C#CC[C@@H]1C(O)=NC(=O)[C@H]1CN | 70 |
| C#CCC(=C=O)C(CN)C(N)=O | 143 |
| C#CCCC(CN)C(=O)N=C=O | 85 |

# COC[C@@H]1C(=O)NC(=O)[C@H]1C(F)(F)F

| product | reaction energy (kJ/mol) |
|---|---|
| COC[C@@H]1C(=O)N=C(O)[C@H]1C(F)(F)F | 68 |
| COC[C@@H]1C(O)=NC(=O)[C@H]1C(F)(F)F | 68 |
| CO/C=C\C(C(=O)NC=O)C(F)(F)F | 121 |

# CC(=O)[C@@H]1C(=O)NC(=O)[C@H]1N(C)C

| product | reaction energy (kJ/mol) |
|---|---|
| CC(=O)[C@@H]1C(=O)N=C(O)[C@H]1N(C)C | 65 |
| CC(=O)[C@@H]1C(O)=NC(=O)[C@H]1N(C)C | 75 |
| C=C=O.CN(C)C1C=C(O)NC1=O | 229 |
| C=C1O[C@]2(O)NC(=O)[C@@H](N(C)C)[C@H]12 | 144 |
| C=C(O)[C@@H]1C(=O)NC(=O)[C@H]1N(C)C | 52 |
| CC(=O)/C=C/N(C)C.O=C=NC=O | 154 |
| CC(=O)CC(C(=O)N=C=O)N(C)C | 78 |